Lowest calculated barriers found (electronic energies, gas phase; products apart; machine-learned potential, ±0.5 kcal/mol)

C=C1CC(Br)(OC)N=C1SC

| product | barrier (kcal/mol) | reaction energy (kcal/mol) |
|---|---|---|
| Br.C=C1C=C(OC)N=C1SC | 22 | 19 |
| COC1=NC(SC)=C(CBr)C1 | 23 | -3 |
| C=C1CC(=O)N=C1SC.CBr | 60 | -2 |
| C=C1C=C(Br)N=C1SC.CO | 71 | 23 |
| COCC1=C(SC)N=C(Br)C1 | 80 | 12 |

CC(=C=O)CF

| product | barrier (kcal/mol) | reaction energy (kcal/mol) |
|---|---|---|
| C=C(C)C(=O)F | 45 | -22 |
| C/C(C=O)=C\F | 62 | -5 |
| C=C(C=O)CF | 73 | -2 |
| O=C1CC1CF | 74 | 21 |
| C[C@@H]1C(=O)[C@@H]1F | 80 | 26 |
| CC1=C(O)C1F | 95 | 31 |
| OC1=C(CF)C1 | 99 | 42 |